Calculated reaction energies (electronic energies, gas phase; products apart; closed-shell steps only)

product, reaction energy (kJ/mol)

# O[C]C1=C(CO)C1
OC1OCC2=C1C2	-124 ± 1
CC(=C=C=O)CO	-294 ± 1
O=C=C1CC1CO	-267 ± 1  ([1,4] hydrogen shift)
# C=CN(C)/C=C(/C)O
C=CN(C)CC(C)=O	-24 ± 2
CC(=O)C1CCN1C	-6 ± 2
# C#CCCC(N)=O
C#CCCC(=N)O	49 ± 2  ([1,3] hydrogen shift)
C#CC/C=C(/N)O	96 ± 2  ([1,3] hydrogen shift)
C=C1CCC(=O)N1	-129 ± 2
C=C1CCC(=N)O1	-50 ± 2
C#CCC.N=C=O	66 ± 2  (loss of isocyanic acid)
# O=C(O)c1cc([SiH3])no1
O=C=O.[SiH3]c1ccon1	-29 ± 3  (loss of carbon dioxide)
O=C(O)c1oncc1[SiH3]	-14 ± 3
O=C(O)C1C=C2[SiH2]N2O1	227 ± 3
# OB(O)c1ccno1
N=C=CC(=O)B(O)O	0 ± 2
OB1OC12CC=NO2	205 ± 2
O=NCC#CB(O)O	236 ± 2
# CC1=C(C=O)N(C)C1F
C/N=C(C=O)/C(C)=C/F	-34 ± 3  (ring opening)
C=NC(F)C(C)=C=CO	40 ± 3
CC1=C(F)N(C)/C1=C\O	49 ± 3  ([1,5] hydrogen shift)
# C[C@H]1O[C@@H]1OP
CC(C=O)OP	-61 ± 2
CC(O)/C=[O+]\[PH-]	101 ± 2
CC(=O)COP	-80 ± 2
C=CC(O)OP	-41 ± 2
CCC(=O)OP	-161 ± 2
CCO/C=[O+]/[PH-]	112 ± 2
# CN1C=NC1(N)C=N
C/N=C/N=C(/N)C=N	-90 ± 2  (ring opening)
C#N.C/N=C(\N)C=N	-52 ± 2  (retro-[2+2] cycloaddition)
C#N.C/N=C(/N)C=N	-28 ± 2  (retro-[2+2] cycloaddition)